Calculated reaction path (gas phase, no zero-point energy; ±0.03 eV)

C#C/C(C)=C(/N)C(=C)CN → CC1=C=CCC(CN)=C1N (ring closure (ring of 6))

Start (Å)
C 0.783 -1.765 -2.659
C 0.101 -1.118 -1.898
C -0.787 -0.349 -1.095
C -2.049 0.152 -1.756
C -0.515 -0.031 0.194
N -1.355 0.838 0.901
C 0.706 -0.428 0.925
C 1.163 -1.682 0.907
C 1.398 0.657 1.710
N 1.713 1.797 0.851
H 1.405 -2.338 -3.300
H -2.075 -0.148 -2.799
H -2.943 -0.250 -1.272
H -2.108 1.242 -1.720
H -1.381 0.664 1.892
H -2.282 0.927 0.521
H 0.648 -2.463 0.368
H 2.077 -1.941 1.424
H 0.778 0.933 2.575
H 2.328 0.252 2.105
H 2.205 2.502 1.382
H 0.852 2.223 0.529

Saddle point (Å), 1.49 eV above the start
C 0.914 -1.959 -1.650
C -0.148 -1.301 -1.871
C -0.931 -0.388 -1.181
C -1.902 0.521 -1.882
C -0.634 -0.169 0.174
N -1.390 0.784 0.875
C 0.646 -0.507 0.697
C 1.368 -1.617 0.247
C 1.318 0.508 1.591
N 1.433 1.819 0.952
H 1.342 -2.913 -1.887
H -1.762 0.442 -2.957
H -2.940 0.248 -1.670
H -1.762 1.561 -1.582
H -1.371 0.660 1.874
H -2.334 0.880 0.541
H 0.890 -2.588 0.289
H 2.422 -1.645 0.504
H 0.787 0.540 2.554
H 2.321 0.148 1.813
H 1.894 2.467 1.578
H 0.506 2.186 0.775

Product (Å), 0.37 eV from the start
C 0.697 -2.104 -1.286
C -0.377 -1.484 -1.770
C -0.979 -0.371 -1.332
C -1.606 0.685 -2.186
C -0.696 -0.089 0.092
N -1.573 0.767 0.782
C 0.542 -0.418 0.536
C 1.483 -1.279 -0.296
C 1.078 0.175 1.808
N 1.484 1.568 1.583
H 0.878 -3.167 -1.378
H -1.402 0.490 -3.235
H -2.691 0.716 -2.056
H -1.223 1.669 -1.911
H -1.426 0.778 1.780
H -2.542 0.571 0.581
H 1.998 -1.975 0.370
H 2.264 -0.643 -0.728
H 0.330 0.064 2.606
H 1.957 -0.379 2.135
H 1.774 1.998 2.452
H 0.696 2.099 1.234

Bond lengths, start to saddle to product (Å; atoms in order): C1–C8 3.59, 1.98, 1.51


C[C@H](O)[C@]1(S)N[C@@H]1C → C[C@H](O)C(=S)[C@@H](C)N

Start (Å)
C -1.602 0.624 1.418
C -0.354 -0.096 0.935
O 0.612 -0.210 1.963
C 0.246 0.556 -0.296
S 0.962 2.177 -0.011
N -0.421 0.381 -1.593
C 0.896 -0.245 -1.362
C 1.053 -1.736 -1.309
H -2.022 0.092 2.268
H -2.351 0.679 0.628
H -1.359 1.638 1.737
H -0.619 -1.122 0.679
H 0.974 0.672 2.101
H -0.191 2.854 0.047
H -1.143 -0.329 -1.481
H 1.679 0.268 -1.908
H 1.977 -2.004 -0.798
H 0.228 -2.223 -0.792
H 1.097 -2.135 -2.321

Saddle point (Å), 1.31 eV above the start
C -1.511 0.445 1.614
C -0.213 -0.172 1.125
O 0.768 -0.208 2.144
C 0.367 0.565 -0.059
S 0.875 2.281 0.128
N -0.381 0.678 -1.365
C 0.896 -0.090 -1.276
C 0.820 -1.568 -1.522
H -1.855 -0.095 2.493
H -2.286 0.393 0.848
H -1.354 1.491 1.870
H -0.384 -1.217 0.861
H 1.058 0.702 2.283
H -0.061 1.930 -1.215
H -1.218 0.119 -1.502
H 1.714 0.429 -1.756
H 1.693 -2.055 -1.092
H -0.068 -2.015 -1.079
H 0.807 -1.772 -2.593

Product (Å), -0.60 eV from the start
C -1.518 0.872 1.423
C -0.345 -0.087 1.239
O 0.258 -0.378 2.480
C 0.646 0.500 0.252
S 1.805 1.525 0.744
N -0.847 -0.077 -1.598
C 0.549 0.057 -1.191
C 1.230 -1.304 -1.313
H -2.206 0.442 2.148
H -2.049 1.040 0.489
H -1.151 1.825 1.807
H -0.715 -1.029 0.837
H 0.868 0.346 2.669
H -1.261 0.832 -1.757
H -0.900 -0.581 -2.473
H 1.108 0.778 -1.792
H 2.277 -1.233 -1.027
H 0.738 -2.040 -0.680
H 1.177 -1.646 -2.347

Bond lengths, start to saddle to product (Å; atoms in order): C4–N6 1.47, 1.51, 2.45; S5–H14 1.34, 1.67, 4.02; N6–H14 2.98, 1.30, 1.01